Loss of methanethiol: 8 computed examples (gas phase, electronic energies; products apart; closed-shell steps only)

(reaction energy, barrier; eV)
CCC(NC(=S)SC)ON>>CCC(N=C=S)ON.CS  0.78 ± 0.03  2.36 ± 0.03
CCC(C)(CF)SC>>CC/C(C)=C\F.CS  0.95 ± 0.02  3.14 ± 0.09
CSC(O)CNO>>CS.O=CCNO  0.74 ± 0.02  2.19 ± 0.02
CSC(C)(S)CCO>>CC(=S)CCO.CS  0.66 ± 0.02  1.69 ± 0.02
CCC(C)(CF)SC>>C/C=C(\C)CF.CS  0.96 ± 0.03  3.10 ± 0.09
CS[C@@H](C)[C@@H](O)C=N>>C=CC(O)C=N.CS  1.14 ± 0.02  3.20 ± 0.02
CSC(C)(S)CCO>>C=C(S)CCO.CS  0.90 ± 0.02  2.63 ± 0.09
CCC(C)(CF)SC>>C/C=C(/C)CF.CS  1.00 ± 0.02  3.09 ± 0.03